Calculated reactions (electronic energies, gas phase; relative to separate molecules)

S[CH2:4][CH2:3][S:2]C=[CH2:1] → C([CH3:1])=[S:2].S[CH:4]=[CH2:3] (fragmentation): broken S2–C3, C4–H5; formed C1–H5; barrier 47.8 ± 0.4 kcal/mol

C(C[SH:3])S[CH:2]=[CH2:1] → C1C[S:3][CH2:1][CH2:2]S1 (rearrangement): broken S3–H4; formed C1–S3, C2–H4; barrier 60.4 ± 0.4 kcal/mol

C=CS[CH2:1][CH2:2][SH:3] → C=CS[CH:1]=[CH2:2].[SH2:3] (loss of hydrogen sulfide): broken C1–H4, C2–S3; formed S3–H4; barrier 75.7 ± 0.4 kcal/mol

C=C[S:1][CH2:2][CH2:3][SH:4] → C=C[SH+:1][CH2-:2].[CH2:3]=[S:4] (fragmentation): broken C2–C3, S4–H5; formed S1–H5; barrier 93.2 ± 0.4 kcal/mol

---

C=C(CC)C([NH2:1])=[O:2] → C=C(CC)C(=[NH:1])[OH:2] ([1,3] hydrogen shift): broken N1–H3; formed O2–H3; barrier 44.9 ± 0.5 kcal/mol

CCC(C(N)=[O:2])=[CH2:1] → CCC1=C(N)[O:2][CH2:1]1 (ring closure (ring of 4)): formed C1–O2; barrier 62.9 ± 0.5 kcal/mol

CC[C:2](C(=O)[NH2:3])=[CH2:1] → CC[C:2]1([CH3:1])C(=O)[NH:3]1 (rearrangement): broken N3–H4; formed C1–H4, C2–N3; barrier 69.7 ± 0.5 kcal/mol

C=[C:1](CC)[C:2](=O)[NH2:3] → C=[CH:1]CC.O=[C:2]=[NH:3] (loss of isocyanic acid): broken C1–C2, N3–H4; formed C1–H4; barrier 79.3 ± 0.5 kcal/mol

NC(=O)[C:2](C[CH3:3])=[CH2:1] → NC(=O)[C:2]1([CH3:1])C[CH2:3]1 (rearrangement): broken C3–H4; formed C1–H4, C2–C3; barrier 79.9 ± 2.1 kcal/mol

---

C[C:1](=C=C(Cl)[NH:3]O)[F:2] → C[C:1]#C/C(Cl)=[N:3]/O.[FH:2] (loss of hydrogen fluoride): broken C1–F2, N3–H4; formed F2–H4; barrier 32.6 ± 0.6 kcal/mol

CC(F)=C=[C:1]([Cl:2])[NH:3]O → CC(F)=C=[C:1]=[N:3]O.[ClH:2] (loss of hydrogen chloride): broken C1–Cl2, N3–H4; formed Cl2–H4; barrier 39.5 ± 0.6 kcal/mol

CC(F)=[C:1]=C(Cl)[NH:2]O → C/C(F)=[CH:1]/C(Cl)=[N:2]/O ([1,3] hydrogen shift): broken N2–H3; formed C1–H3; barrier 40.8 ± 0.6 kcal/mol

---

C[C@@H]1N[C@@:1]2(C)[O:2][CH2:3][C@@:4]12S → CC(N[C:1](C)=[O:2])[C:4](S)=[CH2:3] (rearrangement): broken C1–C4, O2–C3; barrier 30.2 ± 0.6 kcal/mol

C[C@@H]1N[C@@:1]2(C)[O:2][CH2:3][C@@:4]12S → CC1N[C:1](C)=[C:4]1S.[O:2]=[CH2:3] (retro-[2+2] cycloaddition): broken C1–O2, C3–C4; barrier 34.0 ± 0.6 kcal/mol

C[C@H]1N[C@]2(C)O[CH2:1][C@:2]12[SH:3] → C[C@H]1N[C@](C)(O[CH3:1])[C:2]1=[S:3] (rearrangement): broken C1–C2, S3–H4; formed C1–H4; barrier 70.0 ± 0.6 kcal/mol

C[C@@H:1]1[NH:2][C@@:3]2(C)OC[C@@:4]12S → C[C:3]1=[C:4](S)CO1.C[CH:1]=[NH:2] (retro-[2+2] cycloaddition): broken C1–C4, N2–C3; barrier 71.4 ± 0.6 kcal/mol

---

C[C@@H](Cl)[C@@H]1CN(CO)[C@H:2]([Br:3])[CH2:1]1 → C[C@@H](Cl)[C@@H]1CN(CO)[CH:2]=[CH:1]1.[BrH:3] (loss of hydrogen bromide): broken C1–H4, C2–Br3; formed Br3–H4; barrier 24.3 ± 0.8 kcal/mol

C[C@@H](Cl)[C@H]1C[C@@H:1]([Br:2])[N:3]([CH2:4][OH:5])C1 → C[C@@H](Cl)[C@H]1C[CH:1]=[N:3]C1.[BrH:2].[CH2:4]=[O:5] (fragmentation): broken C1–Br2, N3–C4, O5–H6; formed Br2–H6; barrier 26.9 ± 0.8 kcal/mol

C[C@@H](Cl)[C@H]1C[C@@H](Br)[N:1]([CH2:2][OH:3])C1 → C[C@@H](Cl)[C@H]1C[C@@H](Br)[NH:1]C1.[CH2:2]=[O:3] (loss of formaldehyde): broken N1–C2, O3–H4; formed N1–H4; barrier 51.9 ± 0.8 kcal/mol

OCN1C[C@@H]([C@@H:2]([CH3:1])[Cl:3])C[C@H]1Br → OCN1C[C@@H]([CH:2]=[CH2:1])C[C@H]1Br.[ClH:3] (loss of hydrogen chloride): broken C1–H4, C2–Cl3; formed Cl3–H4; barrier 56.4 ± 0.8 kcal/mol

C[C@@H](Cl)[C@H]1C[C@@H](Br)[N:1]([CH2:2][OH:3])[CH2:4]1 → C[C@@H](Cl)[C@@H](C[C@@H](Br)[N:1]=[CH2:2])[CH2:4][OH:3] (rearrangement): broken N1–C4, C2–O3; formed O3–C4; barrier 90.7 ± 0.8 kcal/mol

---

OC1([NH2:3])CC1.SCC[CH2:2][SiH3:1] → OC1([NH:3][SiH3:1])CC1.SCC[CH3:2] (exchange): broken Si1–C2, N3–H4; formed Si1–N3, C2–H4; barrier 53.0 ± 0.7 kcal/mol

N[C:2]1([OH:3])C[CH2:4]1.[SiH3]CC[CH2:1]S → N[C:2](C[CH3:4])=[O:3].[SiH3]CC[CH2:1]S (exchange): broken C1–H5, C2–C4, O3–H6; formed C1–H6, H5–C4; barrier 55.8 ± 0.7 kcal/mol